Isomers, calculated energies in kcal/mol (electronic energies, gas phase; best shapes found; machine-learned potential, ±0.5 kcal/mol)

isomer,energy
Cc1[nH]nc(Cl)c1O,0
Cc1n[nH]c(Cl)c1O,2
C=C1NNC(Cl)=C1O,32
Cc1[nH][nH+]c(Cl)c1[O-],33
N=C(Cl)C1(O)CC1=N,37
C=C1[N-][NH+]=C(Cl)C1O,48

isomer,energy
C/C=C(\C=S)NC,0
CN=C=C(C)CS,11
CN[C]/C(C)=C\S,30
CNC1=C(C)C1S,32

isomer,energy
C/C=C/C=C\C#N,0
C/C=C\C=C/C#N,1
C=C/C=C\C=C=N,27
CC#C/C=C\C=N,31
C#C/C=C\C(C)=N,33
CCC1=CC1C#N,34
CC=C=CC=C=N,42
CC=C=CC1C=N1,61

isomer,energy
CC1=NCNC1(C)N,0
C=NC(C)(N)C(C)=N,15
C=NC(C)(N)C(=C)N,18

isomer,energy
C=C1N=C(F)CC1C,0
C=C(F)/N=C1/CC1C,43
CC1=C(/N=C(/C)F)C1,47

isomer,energy
COC(=O)C[Si](C)(C)Cl,0
C=C(OC)O[Si](C)(C)Cl,3
CO/C(O)=C/[Si](C)(C)Cl,22

isomer,energy
C=C(/C=C/O)/C=C(/O)C(C)=O,0
C=C(/C=C\O)/C=C(/O)C(C)=O,2
CC(=O)/C(O)=C\C1=CC(O)C1,11

isomer,energy
C=CC1=C(C)CC1=C,0
C=C1CC(=C)C1=CC,3
C=C=C(C=C)C(=C)C,10
C=CC1=C(C)C=C1C,31
C[C@]12C[C@@]13CCC=C32,42
C[C@]12C[C@]13CCC=C32,42

isomer,energy
C/C(=C/N)C(=O)C#CNO,0
C/C(C=N)=C(/O)C#CNO,7
C/C(=C/N)C([O-])=C=C[NH+]=O,29

isomer,energy
C[C@H]1C[C@@H](S)[C@@](C)(O)P1,0
CC(=O)[C@H](S)C[C@H](C)P,7
C[C@H](P)C[C@H]1S[C@@]1(C)O,16
C/C(O)=C(\S)CC(C)P,17